Calculated reactions, lowest barriers found (gas phase, electronic energies; products apart)

{
 "reactant": "CC1=NC[C@@H](O)P[C@H]1C",
 "reactions_kj_mol": [
  {
   "product": "C[C@@H]1P[C@H]2CN[C@]1(C)O2",
   "barrier": 184,
   "reaction_energy": -16,
   "error": 3
  },
  {
   "product": "CC1=NCC=PC1C.O",
   "barrier": 234,
   "reaction_energy": 32,
   "error": 3,
   "type": "loss of water"
  },
  {
   "product": "C.CC1=NCC(O)P=C1",
   "barrier": 340,
   "reaction_energy": 64,
   "error": 9,
   "type": "loss of methane"
  },
  {
   "product": "C/C(=N/CC=O)C(C)P",
   "barrier": 346,
   "reaction_energy": 55,
   "error": 3
  }
 ]
}